Easiest reactions found, calculated (gas phase, no zero-point energy; reactants and products apart; machine-learned potential, ±0.6 kcal/mol)

**NC/C=C\O.c1cc[nH]c1**
  NC[C@@H](C=O)[C@H]1CC=CN1   barrier 37.3 kcal/mol, energy change -3.2 kcal/mol
  NC[C@@H](CO)[C@H]1C=CN=C1   barrier 58.4 kcal/mol, energy change 1.8 kcal/mol


**O/C=C\C1CO1.c1cc[nH]c1**
  O=C[C@@H]([C@H]1CC=CN1)[C@H]1CO1   barrier 34.3 kcal/mol, energy change -2.3 kcal/mol
  O=C[C@H]([C@@H]1C=CNC1)[C@H]1CO1   barrier 37.9 kcal/mol, energy change -0.9 kcal/mol
  O[C@@H](C[C@@H]1CO1)c1cc[nH]c1   barrier 97.4 kcal/mol, energy change -20.2 kcal/mol


**O/C=C/OC(F)(F)F.[SiH4]**
  OCC([SiH3])OC(F)(F)F   barrier 53.9 kcal/mol, energy change -28.3 kcal/mol
  OC([SiH3])COC(F)(F)F   barrier 57.4 kcal/mol, energy change -29.0 kcal/mol


**O=C(O)/C=C/O.[SiH4]**
  OC/C=C(/O)O[SiH3]   barrier 34.4 kcal/mol, energy change -19.1 kcal/mol
  O/C=C/C(O)O[SiH3]   barrier 42.0 kcal/mol, energy change -19.5 kcal/mol
  OC(O)=CC(O)[SiH3]   barrier 46.8 kcal/mol, energy change 2.7 kcal/mol
  O=C/C=C/O.O[SiH3]   barrier 50.8 kcal/mol, energy change -14.6 kcal/mol


**O/C=C\C1CCC1.[SiH4]**
  [H][H].[SiH3]O/C=C\C1CCC1   barrier 42.4 kcal/mol, energy change -16.0 kcal/mol
  C=CC1CCC1.O[SiH3]   barrier 56.7 kcal/mol, energy change -35.9 kcal/mol


**O/C=C/C1CO1.[SiH4]**
  O/C=C/CCO[SiH3]   barrier 40.4 kcal/mol, energy change -61.2 kcal/mol
  [H][H].[SiH3]O/C=C/C1CO1   barrier 43.0 kcal/mol, energy change -14.2 kcal/mol
  OC[C@@H]([SiH3])[C@@H]1CO1   barrier 58.4 kcal/mol, energy change -24.5 kcal/mol


**O/C=C/c1cccs1.[SiH4]**
  OC/C=C1/SC=CC1[SiH3]   barrier 37.1 kcal/mol, energy change -6.5 kcal/mol
  O/C=C/[C@@H]1C=C[C@@H]([SiH3])S1   barrier 44.5 kcal/mol, energy change -6.7 kcal/mol
  O/C=C/C1([SiH3])C=CCS1   barrier 44.8 kcal/mol, energy change -5.5 kcal/mol
  OC([SiH3])/C=C1/CC=CS1   barrier 58.4 kcal/mol, energy change -3.4 kcal/mol


**C=CC/C=C/O.[SiH4]**
  C=CC/C=C/O[SiH3].[H][H]   barrier 40.2 kcal/mol, energy change -14.7 kcal/mol
  O/C=C/CCC[SiH3]   barrier 53.5 kcal/mol, energy change -30.5 kcal/mol
  C=CC/C([SiH3])=C/O.[H][H]   barrier 75.3 kcal/mol, energy change 2.9 kcal/mol